Loss of hydrogen fluoride, calculated barrier and reaction energy (gas phase, no zero-point energy; products apart; closed-shell steps only; ±2 kJ/mol)

(barrier, reaction energy; kJ/mol)
- O/C=C1\C[C@@]2(F)NO[C@H]2O1 → F.O/C=C1\CC2=NOC2O1: 278, +119
- CO[C@@H]1CC[C@H](F)C1 → COC1CC=CC1.F: 259, +57
- FC(F)C1CCCC1 → F.F[C@H]1[C@@H]2CC[C@H]1C2: 416, +128
- C=C[C@@H](F)S[C@H](C)F → C=C=CSC(C)F.F: 293, +98
- C=CC(CC)/C(Br)=C(/C)F → C=C=C(Br)C(C=C)CC.F: 308, +116
- O[C@@H](F)[C@H](F)/C=C\Br → F.OC(F)C=C=CBr: 306, +112